Computed reactions, easiest found (gas phase, no zero-point energy; relative to the pair in contact; products in contact; machine-learned potential)

reactant: N#CCCC(=O)OP(=O)(O)O.O=P([O-])(O)O
product: N=C(CCC(=O)OP(=O)(O)O)OP(=O)([O-])O
reaction energy: -0.29 ± 0.05 eV
barrier: 1.23 ± 0.05 eV

* * *

reactant: C=[N+]([O-])[O-].O=C1C=CC(=O)C(Cl)=C1
product: O=C1C=CC(=O)C(C[N+](=O)[O-])=C1.[Cl-]
reaction energy: -1.57 ± 0.04 eV
barrier: 0.27 ± 0.04 eV

reactant: C=[N+]([O-])[O-].O=C1C=CC(=O)C(Cl)=C1
product: C=[N+]([O-])OC1C(=O)C=CC([O-])=C1Cl
reaction energy: +0.50 ± 0.04 eV
barrier: 0.60 ± 0.04 eV

reactant: C=[N+]([O-])[O-].O=C1C=CC(=O)C(Cl)=C1
product: C=[N+]([O-])OC1(Cl)C=C([O-])C=CC1=O
reaction energy: +0.68 ± 0.04 eV
barrier: 0.72 ± 0.04 eV

reactant: C=[N+]([O-])[O-].O=C1C=CC(=O)C(Cl)=C1
product: C[N+](=O)[O-].O=C1C=C=C([O-])C(Cl)=C1
reaction energy: +1.08 ± 0.04 eV
barrier: 1.30 ± 0.04 eV

reactant: C=[N+]([O-])[O-].O=C1C=CC(=O)C(Cl)=C1
product: C=[N+]([O-])O/C=C\C([O-])=C/C(Cl)=C=O
reaction energy: +1.88 ± 0.04 eV
barrier: 2.80 ± 0.04 eV

* * *

reactant: C=[N+]([O-])[O-].OCBr
product: C=O.C=[N+]([O-])O.[Br-]
reaction energy: -0.34 ± 0.02 eV
barrier: 0.07 ± 0.02 eV

* * *

reactant: NCC(=O)OP(=O)(O)O.[Cl-]
product: NCC(=O)O.O=P([O-])(O)Cl
reaction energy: +0.04 ± 0.03 eV
barrier: 0.84 ± 0.03 eV

* * *

reactant: O=C(CC(F)F)OP(=O)(O)O.[Br-]
product: O=C(Br)CC(F)F.O=P([O-])(O)O
reaction energy: +1.17 ± 0.04 eV
barrier: 1.40 ± 0.04 eV

reactant: O=C(CC(F)F)OP(=O)(O)O.[Br-]
product: O=C(O)CC(F)F.O=P([O-])(O)Br
reaction energy: +0.43 ± 0.04 eV
barrier: 1.67 ± 0.04 eV

* * *

reactant: O=C(CCl)OP(=O)(O)O.O=P([O-])(O)O
product: O=C(CCl)OP(=O)([O-])O.O=P(O)(O)O
reaction energy: -0.01 ± 0.04 eV
barrier: 0.05 ± 0.04 eV

reactant: O=C(CCl)OP(=O)(O)O.O=P([O-])(O)O
product: O=P([O-])(O)OC(O)(CCl)OP(=O)(O)O
reaction energy: +0.14 ± 0.04 eV
barrier: 0.51 ± 0.04 eV

* * *

reactant: CC(=O)OP(=O)(O)O.[Cl-]
product: CC(=O)O.O=P([O-])(O)Cl
reaction energy: +0.12 ± 0.03 eV
barrier: 0.88 ± 0.03 eV

reactant: CC(=O)OP(=O)(O)O.[Cl-]
product: CC(=O)Cl.O=P([O-])(O)O
reaction energy: +0.79 ± 0.03 eV
barrier: 1.05 ± 0.03 eV

reactant: CC(=O)OP(=O)(O)O.[Cl-]
product: C=C([O-])OP(=O)(O)O.Cl
reaction energy: +1.08 ± 0.03 eV
barrier: 1.37 ± 0.03 eV

* * *

reactant: C=[NH2+].O=C(Cc1cccs1)OP(=O)(O)O
product: C=[NH+]P(O)(O)(O)OC(=O)Cc1cccs1
reaction energy: +0.84 ± 0.05 eV
barrier: 1.07 ± 0.05 eV

* * *

reactant: O=C(CF)OP(=O)(O)O.[Br-]
product: O=P(O)(O)OC([O-])(F)CBr
reaction energy: +0.58 ± 0.04 eV
barrier: 1.44 ± 0.03 eV

reactant: O=C(CF)OP(=O)(O)O.[Br-]
product: O=C(O)CF.O=P([O-])(O)Br
reaction energy: +0.51 ± 0.03 eV
barrier: 1.96 ± 0.03 eV

* * *

reactant: O=C(CCc1ccccc1)OP(=O)(O)O.[Cl-]
product: O=C(Cl)CCc1ccccc1.O=P([O-])(O)O
reaction energy: +1.04 ± 0.05 eV
barrier: 1.24 ± 0.05 eV

* * *

reactant: CC#[O+].O=C(CC1CC1)OP(=O)(O)O
product: C/C(O)=[O+]\P(=O)(O)OC(=O)CC1CC1
reaction energy: -0.33 ± 0.04 eV
barrier: 1.88 ± 0.04 eV